Computed reactions, easiest found (gas phase, no zero-point energy; products apart; closed-shell steps only; from a machine-learned potential, ±0.6 kcal/mol)

From N[C@H]1CON=C[C@@H]1O

| product | barrier (kcal/mol) | reaction energy (kcal/mol) | kind |
|---|---|---|---|
| N.OC1=CCON=C1 | 59 | 12 | loss of ammonia |
| NC1=CC=NOC1.O | 74 | 3 | loss of water |
| N[C@H]1CON[C][C@@H]1O | 75 | 32 | [1,2] hydrogen shift |
| N[C@H]1CON[C@@H]2O[C@H]12 | 79 | 20 |  |
| N=C[C@H](O)[C@@H](N)C=O | 84 | -26 |  |
| CC(N)/C(O)=C\N=O | 89 | 7 |  |
| N=C1OC[C@H](N)[C@H]1O | 92 | -37 |  |

From S=C1CCC(Br)O1

| product | barrier (kcal/mol) | reaction energy (kcal/mol) | kind |
|---|---|---|---|
| O=CCCC(=S)Br | 46 | 13 |  |
| Br.S=C1CC=CO1 | 48 | 21 | loss of hydrogen bromide |
| SC1=CCC(Br)O1 | 65 | 12 | [1,3] hydrogen shift |
| S=C1CC(Br)CO1 | 72 | 2 |  |
| O=C(Br)CCC=S | 78 | 6 |  |

From CSC(C)(Cl)OC(=O)C=O

| product | barrier (kcal/mol) | reaction energy (kcal/mol) | kind |
|---|---|---|---|
| C=C(OC(=O)C=O)SC.Cl | 39 | 19 | loss of hydrogen chloride |
| C=C(Cl)SC.O=CC(=O)O | 52 | 13 |  |
| CSC(C)(Cl)O[C]O.[C-]#[O+] | 65 | 46 | loss of carbon monoxide |